Computed barriers and reaction energies (electronic energies, gas phase; products apart; ±0.02 eV)

reactant: BrP[C@@H]1CO[C@@:2]1([CH3:1])[F:3]
product: BrPC1CO[C:2]1=[CH2:1].[FH:3]
bonds: broken C1–H4, C2–F3; formed F3–H4
barrier: 2.28 eV
reaction energy: 0.90 eV

reactant: C[C@@:1]1(F)[O:2][CH2:3][C@H:4]1PBr
product: BrP[CH:4]=[CH2:3].C[C:1](F)=[O:2]
bonds: broken C1–C4, O2–C3
barrier: 2.56 eV
reaction energy: -0.15 eV

reactant: C[C@@:1]1(F)[O:2][CH2:3][C@H:4]1PBr
product: C/[C:1](F)=[CH:4]\PBr.[O:2]=[CH2:3]
bonds: broken C1–O2, C3–C4
barrier: 2.79 eV
reaction energy: 0.78 eV

reactant: C[C@@]1(F)O[CH2:1][C@H:2]1[PH:3][Br:4]
product: C[C@@]1(F)O[CH2:1][PH:3][C@H:2]1[Br:4]
bonds: broken C1–C2, P3–Br4; formed C1–P3, C2–Br4
barrier: 2.80 eV
reaction energy: -0.08 eV

reactant: C[C@@:1]1(F)[O:2]C[C@H:3]1PBr
product: C/[C:1](F)=[C:3](\C[OH:2])PBr
bonds: broken C1–O2, C3–H4; formed O2–H4
barrier: 3.46 eV
reaction energy: -0.03 eV